Easiest reactions found, calculated (electronic energies, gas phase; relative to separate molecules; products apart, ions in contact; ±3 kJ/mol)

reaction, barrier, reaction energy (kJ/mol)
CN.CSC(=O)CCO >> CNC(=O)CCO.CS  132  -34
CN.CSC(=O)CCO >> CNC(O)(CCO)SC  159  -4
CN.CSC(=O)CCO >> CCO.CNC(=O)SC  311  -36
CN.CSC(=O)C[N+](=O)[O-] >> CN.CSC(=O)/C=[N+](/[O-])O  53  +18
CN.CSC(=O)C[N+](=O)[O-] >> CNCC(=O)SC.O=NO  221  -26
CN.CSC(=O)CC1CC1 >> CNC(=O)CC1CC1.CS  121  -30
CN.CSC(=O)CC1CC1 >> C[NH2+]C.O=C([S-])CC1CC1  293  +10
CN.CSC(=O)CC1CC1 >> CC1CC1.CNC(=O)SC  325  -43
CN.CSC(=O)CC1CC1 >> CSC(O)(CN)CC1CC1  354  -27
CN.CSC(=O)CC=O >> CNC=O.CSC(C)=O  151  -77
CN.CSC(=O)CC=O >> CNC(O)(CC=O)SC  156  -12
CN.CSC(=O)CC=O >> COC(N)(CC=O)SC  306  +3
CN.CSC(=O)CC(F)(F)F >> CNC(=O)CC(F)(F)F.CS  115  -38
CN.CSC(=O)CC(F)(F)F >> CNC(O)(CC(F)(F)F)SC  133  -11
CN.CSC(=O)CC(F)(F)F >> COC(N)(CC(F)(F)F)SC  290  +5
C=P(C)(C)C.CSC(=O)CB(O)O >> CSC(=O)CB(O)OP(C)(C)(C)C  -49  -105
C=P(C)(C)C.CSC(=O)CB(O)O >> CSC1(O)CB(O)OP(C)(C)(C)C1  174  -107